Loss of hydrogen sulfide, calculated barrier and reaction energy (gas phase, no zero-point energy; products apart; closed-shell steps only)

barrier, reaction energy in kcal/mol
C=C1[C@H](CS)OC[C@@]1(C)N → C=C1OCC(C)(N)C1=C.S: 77.2 ± 0.7, +15.0 ± 0.7
C=NC(N)(S)/C(=C/C)OC → C=NC(=N)/C(=C/C)OC.S: 42.0 ± 0.7, +8.3 ± 0.7
C=N[C@](C)(CCl)[C@@H](C)S → C=CC(C)(CCl)N=C.S: 70.8 ± 0.6, +22.5 ± 0.6
N[C@H]1CC(=O)C[C@@]1(N)S → N=C1CC(=O)CC1N.S: 40.3 ± 0.6, +18.1 ± 0.6
CCC(S)(CN)P(C)C → CC/C(=C/N)P(C)C.S: 65.2 ± 0.6, +13.0 ± 0.6
N[C@H](S)C1=N[C@H]1F → N=CC1=NC1F.S: 47.5 ± 2.1, +17.2 ± 0.5